Calculated barriers (gas phase, electronic energies)

Start: C[C@H]1[C@@H]2CN(O2)[C@@H]1P
  C=N[C@H](P)[C@@H](C)C=O   barrier 27 ± 2 kcal/mol

---

Start: NSC1=C/C(=N\CO)C1
  C=O.N=C1C=C(SN)C1   barrier 45 ± 1 kcal/mol
  NSC1C=C(/N=C/O)C1   barrier 81 ± 1 kcal/mol
  NSC1=CC(NCO)=C1   barrier 84 ± 1 kcal/mol